Calculated barriers (electronic energies, gas phase; ±0.6 kcal/mol)

C=CC(=C)[C:1](CN)([NH2:2])[F:3]>>C=CC(=C)[C:1](CN)=[NH:2].[FH:3]
broken C1–F3, N2–H4; formed F3–H4
activation energy 40.3 kcal/mol

NCC(N)(F)C(C=[CH2:1])=[CH2:2]>>NCC(N)(F)C1=C[CH2:1][CH2:2]1
formed C1–C2
activation energy 50.3 kcal/mol

C=CC(=C)[C:1]([NH2:2])([F:3])[CH2:4]N>>C=CC(=C)/[C:1]([NH2:2])=[CH:4]/N.[FH:3]
broken C1–F3, N2–H5, C4–H6; formed N2–H6, F3–H5
activation energy 79.4 kcal/mol

C=[C:2](C=[CH2:1])[C:3](N)(F)[CH2:4]N>>C=[C:2]=C[CH3:1].N/[C:3](F)=[CH:4]\N
broken C2–C3, C4–H5; formed C1–H5
activation energy 81.9 kcal/mol